Easiest reactions found, calculated (electronic energies, gas phase; products apart; closed-shell steps only; from a machine-learned potential)

**C=CC/C=C\OC**

| product | reaction energy (eV) | barrier (eV) | kind |
|---|---|---|---|
| CO[C@@H]1C[C@@H]2C[C@@H]21 | +0.43 ± 0.01 | 3.03 ± 0.09 |  |
| C#C.C=CCOC | +1.82 ± 0.01 | 3.26 ± 0.02 | loss of acetylene |
| C=CCC=C.C=O | +0.53 ± 0.01 | 3.54 ± 0.09 | loss of formaldehyde |
| COC1C=CCC1 | -0.73 ± 0.01 | 4.24 ± 0.02 |  |
| C1=COCCCC1 | -0.88 ± 0.01 | 4.41 ± 0.01 |  |
| COCC1C=CC1 | +0.40 ± 0.01 | 4.69 ± 0.01 |  |

**NCCO/C=C/OC(F)(F)F**

| product | reaction energy (eV) | barrier (eV) | kind |
|---|---|---|---|
| C=CN.O=CCOC(F)(F)F | +0.15 ± 0.03 | 2.15 ± 0.03 |  |
| C=CO/C=C/OC(F)(F)F.N | +0.67 ± 0.03 | 3.00 ± 0.03 | loss of ammonia |
| NCCO/C=C/F.O=C(F)F | +0.62 ± 0.03 | 3.54 ± 0.03 |  |

**FC(F)(F)O/C=C/OC[SiH3]**

| product | reaction energy (eV) | barrier (eV) | kind |
|---|---|---|---|
| C=[SiH2].O=CCOC(F)(F)F | +0.86 ± 0.03 | 2.34 ± 0.03 |  |
| C[SiH2]O/C=C/OC(F)(F)F | -2.01 ± 0.03 | 2.70 ± 0.03 |  |
| C=[SiH2].O/C=C/OC(F)(F)F | +1.25 ± 0.03 | 3.18 ± 0.03 |  |
| F/C=C/OC[SiH3].O=C(F)F | +0.53 ± 0.03 | 3.45 ± 0.03 |  |

**CC(=O)CCO/C=C/C(C)(C)C**

| product | reaction energy (eV) | barrier (eV) | kind |
|---|---|---|---|
| C=C(O)CCO/C=C/C(C)(C)C | +0.50 ± 0.02 | 3.00 ± 0.02 | [1,3] hydrogen shift |
| CC(=O)CCC(C=O)C(C)(C)C | -0.67 ± 0.02 | 3.37 ± 0.09 | [1,3] shift of a group |
| C#CC(C)(C)C.CC(=O)CCO | +1.22 ± 0.02 | 3.57 ± 0.02 |  |